Computed reactions and barriers (gas phase, no zero-point energy; reactants and products apart)

C=C(C)C[C:1]1(CC=O)N(C)[S:2]1>>C=C(C)C/[C:1](CC=O)=[N+](/C)[S-:2]
broken C1–S2
barrier 28.3 ± 0.8 kcal/mol   ΔE -2.5 ± 0.8 kcal/mol

C=C(C)C[C:1]1(CC=O)S[N:2]1C>>C=C(C)C[C:1](CC=O)=S=[N:2]C
broken C1–N2
barrier 51.2 ± 2.1 kcal/mol   ΔE 13.1 ± 0.8 kcal/mol

C=C(C)CC1(CC=O)[S:1][N:2]1[CH3:3]>>C=C(C)CC(CC=O)([SH:1])[N:2]=[CH2:3]
broken S1–N2, C3–H4; formed S1–H4
barrier 54.3 ± 2.1 kcal/mol   ΔE -11.3 ± 0.8 kcal/mol

C=C(C)CC1([CH2:1]C=[O:2])SN1C>>C=C(C)CC1(/[CH:1]=C/[OH:2])SN1C
broken C1–H3; formed O2–H3
barrier 70.7 ± 0.8 kcal/mol   ΔE 9.1 ± 0.8 kcal/mol


C=C(S)[CH:1]([OH:2])[Br:3]>>C=C(S)[CH:1]=[O:2].[BrH:3]
broken C1–Br3, O2–H4; formed Br3–H4
barrier 30.0 ± 0.4 kcal/mol   ΔE 8.7 ± 0.5 kcal/mol

O[CH:2](C(S)=[CH2:1])[Br:3]>>O/[CH:2]=C(\S)[CH2:1][Br:3]
broken C2–Br3; formed C1–Br3
barrier 34.4 ± 0.5 kcal/mol   ΔE -3.8 ± 0.4 kcal/mol

C=C([SH:1])[CH:2](O)[Br:3]>>C=C1[S:1][CH:2]1O.[BrH:3]
broken S1–H4, C2–Br3; formed S1–C2, Br3–H4
barrier 42.1 ± 0.5 kcal/mol   ΔE 26.8 ± 0.4 kcal/mol

C(=[CH2:1])([SH:2])[CH:3]([OH:4])[Br:5]>>C([CH3:1])(=[S:2])[CH:3]=[O:4].[BrH:5]
broken S2–H6, C3–Br5, O4–H7; formed C1–H7, Br5–H6
barrier 49.7 ± 0.4 kcal/mol   ΔE 9.1 ± 0.5 kcal/mol

OC(Br)C(=[CH2:1])[SH:2]>>OC(Br)C([CH3:1])=[S:2]
broken S2–H3; formed C1–H3
barrier 58.0 ± 0.4 kcal/mol   ΔE -5.4 ± 0.4 kcal/mol

O[CH:2](C(S)=[CH2:1])[Br:3]>>O[CH:2]1C(S)=[CH:1]1.[BrH:3]
broken C1–H4, C2–Br3; formed C1–C2, Br3–H4
barrier 63.9 ± 0.4 kcal/mol   ΔE 48.9 ± 0.5 kcal/mol


C=[C:1]1C=C[CH:2]1CF>>C=[C:1]=C/C=[CH:2]\CF
broken C1–C2
barrier 40.5 ± 0.5 kcal/mol   ΔE 4.0 ± 0.5 kcal/mol

C=C1[CH:1]=[CH:2][CH:3]1CF>>C=C1[C@H:1]2[CH2:2][C@@:3]12CF
broken C3–H4; formed C1–C3, C2–H4
barrier 78.4 ± 2.1 kcal/mol   ΔE 22.6 ± 0.5 kcal/mol

FC[CH:2]1C=CC1=[CH2:1]>>FC[C:2]1=CC=C1[CH3:1]
broken C2–H3; formed C1–H3
barrier 84.0 ± 0.5 kcal/mol   ΔE 31.7 ± 0.5 kcal/mol


CC(/C(Cl)=C(/O)[NH2:3])=[CH:2]\[BH2:1]>>CC1=C(Cl)C(O)=[NH+:3][BH2-:1][CH2:2]1
broken N3–H4; formed B1–N3, C2–H4
barrier 20.9 ± 0.6 kcal/mol   ΔE -31.7 ± 0.6 kcal/mol

C[C:3](/C(Cl)=C(/O)[NH2:4])=[CH:2]\[BH2:1]>>C[C:3]12C(Cl)=C(O)[NH2+:4][BH-:1]1[CH2:2]2
broken B1–H5; formed B1–C3, B1–N4, C2–H5
barrier 54.4 ± 0.6 kcal/mol   ΔE -6.7 ± 0.7 kcal/mol

B/C=C(C)/C(Cl)=C(\[NH2:1])[OH:2]>>[BH2-]=C/C(C)=C(/Cl)C(=[NH:1])[OH2+:2]
broken N1–H3; formed O2–H3
barrier 65.3 ± 0.7 kcal/mol   ΔE 58.0 ± 0.6 kcal/mol


CC[N:1]([O:2]CS)[S:3]CN>>CC/[N:1]=[S:3](/CN)[O:2]CS
broken N1–O2; formed O2–S3
barrier 33.3 ± 0.6 kcal/mol   ΔE -7.3 ± 0.6 kcal/mol

CCN(SCN)[O:1][CH2:2][SH:3]>>CCN(SCN)[OH:1].[CH2:2]=[S:3]
broken O1–C2, S3–H4; formed O1–H4
barrier 42.6 ± 0.6 kcal/mol   ΔE 21.6 ± 0.6 kcal/mol

CC[N:1](SCN)[O:2][CH2:3]S>>CC[NH:1]SCN.S[CH:3]=[O:2]
broken N1–O2, C3–H4; formed N1–H4
barrier 43.8 ± 2.1 kcal/mol   ΔE -29.8 ± 0.6 kcal/mol

C[CH2:1][N:2](SCN)[O:3]CS>>C/[CH:1]=[N:2]/SCN.SC[OH:3]
broken C1–H4, N2–O3; formed O3–H4
barrier 45.3 ± 0.6 kcal/mol   ΔE -24.7 ± 0.6 kcal/mol

CCN(OCS)[S:1][CH2:2][NH2:3]>>CCN(OCS)[SH:1].[CH2:2]=[NH:3]
broken S1–C2, N3–H4; formed S1–H4
barrier 51.7 ± 0.7 kcal/mol   ΔE 23.9 ± 0.6 kcal/mol


CC[C@:1]1(C)[CH2:2][C@@:3]1(C)[Br:4]>>CC[C:1](C)([C:3](C)=[CH2:2])[Br:4]
broken C1–C2, C3–Br4; formed C1–Br4
barrier 42.0 ± 0.6 kcal/mol   ΔE -9.2 ± 0.6 kcal/mol

CC[C@@]1(C)C[C@:1]1([CH3:2])[Br:3]>>CCC1(C)C[C:1]1=[CH2:2].[BrH:3]
broken C1–Br3, C2–H4; formed Br3–H4
barrier 58.6 ± 0.6 kcal/mol   ΔE 30.3 ± 0.6 kcal/mol

C[CH2:1][C@@:2]1(C)C[C@:3]1(C)Br>>C/[CH:1]=[C:2](\C)C[CH:3](C)Br
broken C1–H4, C2–C3; formed C3–H4
barrier 68.0 ± 2.1 kcal/mol   ΔE -7.9 ± 0.6 kcal/mol

CC[C@@]1(C)[CH2:1][C@@:2]1(Br)[CH3:3]>>CCC(C)([CH3:1])[C:2](Br)=[CH2:3]
broken C1–C2, C3–H4; formed C1–H4
barrier 78.4 ± 2.1 kcal/mol   ΔE -6.4 ± 0.6 kcal/mol


B[C:1](C)=C(O)[OH:2].C1OON1[C:4]#[N:3]>>B[C:1](C)(C(O)=[O:2])[C:4](N1COO1)=[NH:3]
broken O2–H5; formed C1–C4, H5–N3
barrier 16.5 ± 0.8 kcal/mol   ΔE -20.1 ± 0.9 kcal/mol

C1OON1[C:4]#[N:3].CC([BH2:1])=[C:2](O)O>>CC(=[BH:1])[C:2](O)(O)/[N:3]=[CH:4]/N1COO1
broken B1–H5; formed C2–N3, H5–C4
barrier 49.1 ± 0.9 kcal/mol   ΔE 13.9 ± 0.8 kcal/mol


C1=NC(=[O:1])[O:4][CH:2]([OH:3])C1>>C(/C[CH:2]=[O:3])=N/C([OH:1])=[O:4]
broken C2–O4, O3–H5; formed O1–H5
barrier 36.7 ± 0.6 kcal/mol   ΔE 2.2 ± 0.6 kcal/mol

O=[C:1]1N=C[CH2:2][CH:3](O)[O:4]1>>O=[C:1]=NC=[CH2:2].O[CH:3]=[O:4]
broken C1–O4, C2–C3
barrier 41.7 ± 0.6 kcal/mol   ΔE 7.6 ± 0.6 kcal/mol

O=[C:1]1N=[CH:2]C[CH:3](O)[O:4]1>>O=[C:1]=N[CH2:2]C[C:3](O)=[O:4]
broken C1–O4, C3–H5; formed C2–H5
barrier 57.6 ± 0.6 kcal/mol   ΔE -20.9 ± 0.6 kcal/mol

O=C1OC([OH:3])C[CH:2]=[N:1]1>>O=C1O[C@@H]2C[C@H:2]([NH:1]1)[O:3]2
broken O3–H4; formed N1–H4, C2–O3
barrier 69.8 ± 0.6 kcal/mol   ΔE 6.7 ± 0.6 kcal/mol